Calculated relative energies of isomers, eV (gas phase, electronic energies; best shapes found; from a machine-learned potential, ±0.03 eV)

CC1=CC(F)CC1=N  0.00
CC1(F)C=CCC1=N  0.25
C/C=C\C(C)(F)C#N  0.51
N=C1CC[C@H]2C[C@@]12F  0.68
C[C@]1(F)C=C[C@H]2N[C@H]21  1.04

C=CCCC(O)c1ccc(N)cc1  0.00
C=CCCC(O)C1=CCC(=N)C=C1  1.19
C=C1CC[C@H](O)C2=C[C@H]1C(N)=CC2  1.86

CCCOC(=S)OC  0.00
COC(=S)C(C)CO  0.06
CO[C@]1(S)OC[C@@H]1C  0.94

O=C(O)[C@@H](O)[C@H]1CN=CO1  0.00
O=C(O)[C@@H](O)[C@H]1C=NCO1  0.33
O=C([O-])[C@@H](O)[C@H]1C=[NH+]CO1  1.74
O=C1ON2CO[C@H](C2)[C@@H]1O  2.02